Calculated barriers for different R in [R]C(C)Br with chloride (substitution at carbon) (gas phase, electronic energies; relative to the pair in contact; products in contact; lowest routes found; machine-learned potential, ±0.6 kcal/mol)

R = 2-oxopropyl: CC(=O)CC(C)Br.[Cl-] → CC(=O)CC(C)Cl.[Br-]

barrier, reaction energy (kcal/mol)
R = acetyl, 11.6, -5.4
R = H, 12.7, -2.7
R = dimethylphosphino, 16.2, -8.1
R = 2-hydroxyethyl, 17.3, -1.8
R = 2-oxopropyl, 17.9, -6.0
R = chloro, 19.1, -7.0
R = bromo, 20.2, -6.9
R = trifluoromethyl, 22.8, -6.7